Isomers by computed energy, eV (gas phase, no zero-point energy; best shapes found)

| isomer | energy |
|---|---|
| CC1=CCCC(=N)O1 | 0.00 |
| CC1=CCC=C(N)O1 | 0.32 ± 0.02 |
| C[C@@H]1OC(=N)[C@@H]2C[C@H]12 | 0.41 ± 0.03 |
| C/C(O)=C/CC=C=N | 1.32 ± 0.02 |
| C=C=CC/C=C(/N)O | 1.67 ± 0.03 |

| isomer | energy |
|---|---|
| CC([O-])(O)Cc1ccco1 | 0.00 |
| CC(O)(O)Cc1[c-]cco1 | 0.69 ± 0.02 |
| [CH2-]C(O)(O)Cc1ccco1 | 1.40 ± 0.02 |

| isomer | energy |
|---|---|
| O=C(Cl)NC1(CO)CS1 | 0.00 |
| O=C(Cl)/N=C(/CO)CS | 0.30 ± 0.03 |
| OCC1=NC(O)(Cl)SC1 | 0.32 ± 0.03 |
| OCC(=C\S)/N=C(\O)Cl | 0.81 ± 0.03 |

| isomer | energy |
|---|---|
| C=C1C(C)=NC1(CC)CF | 0.00 |
| C=C=NC(C=C)(CC)CF | 0.52 ± 0.03 |
| C=C=C(C)/N=C(/CC)CF | 0.58 ± 0.03 |
| CCC1=NC(C)=C1CCF | 1.26 ± 0.03 |

| isomer | energy |
|---|---|
| C=C1C=CC(=[SH+])C=C1 | 0.00 |
| [CH2+]C1=CCC(=S)C=C1 | 1.83 ± 0.03 |
| [SH+]=C1C=CC2(C=C2)C1 | 2.12 ± 0.03 |
| CC1=C=CC(=[SH+])C=C1 | 2.32 ± 0.03 |

| isomer | energy |
|---|---|
| CC([O-])(O)Cc1ccncc1 | 0.00 |
| CC(O)(O)CC1=C=C[N-]C=C1 | 0.78 ± 0.03 |
| [CH2-]C(O)(O)Cc1ccncc1 | 1.41 ± 0.03 |

| isomer | energy |
|---|---|
| C=C(N=C=O)C([O-])=C=[NH2+] | 0.00 |
| C=C=NC(=O)OC=C=N | 0.70 ± 0.03 |
| NC#COc1ncco1 | 1.01 ± 0.03 |
| C=C=NC(=O)OC#CN | 1.53 ± 0.03 |

| isomer | energy |
|---|---|
| CC(O)(Cl)CC(=O)F | 0.00 |
| CC(O)(Cl)C(=O)CF | 0.92 ± 0.02 |
| CC(O)(Cl)/C(O)=C\F | 1.51 ± 0.02 |

| isomer | energy |
|---|---|
| C=CC(=O)N(C)O | 0.00 |
| CC1ON(C)C1=O | 0.28 ± 0.02 |
| C=[N+]([O-])/C(O)=C\C | 0.88 ± 0.02 |
| C=CC1(O)ON1C | 0.94 ± 0.02 |
| C/C=C(/[O-])[N+](C)=O | 1.52 ± 0.09 |
| C=C=C(O)N(C)O | 1.71 ± 0.02 |

| isomer | energy |
|---|---|
| COC(C)(O)CS(=O)[O-] | 0.00 |
| CC([O-])(O)CS(C)(=O)=O | 0.18 ± 0.03 |
| C=S(=O)([O-])CC(C)(O)O | 0.34 ± 0.03 |
| CC(O)(O)C=S(C)(=O)[O-] | 0.56 ± 0.03 |
| [CH2-]C(O)(O)CS(C)(=O)=O | 1.70 ± 0.03 |